Computed reactions, easiest found (electronic energies, gas phase; products apart, ions in contact; machine-learned potential, ±3 kJ/mol)

C=C=N/C(=N\C)C(C)N

| product | barrier (kJ/mol) | reaction energy (kJ/mol) |
|---|---|---|
| C=C/N=C(\N=C)C(C)N | 112 | -20 |
| CC#N.CN=C=C(C)N | 197 | 28 |
| C=N/C(=N\[C]C)C(C)N | 266 | 94 |

* * *

CCOPN(C)O

| product | barrier (kJ/mol) | reaction energy (kJ/mol) |
|---|---|---|
| CCO/P=[N+](/C)[O-].[H][H] | 194 | 111 |
| CCO[PH](O)=NC | 198 | -226 |
| CCO/P=N/C.O | 213 | -141 |
| C=NPOCC.O | 254 | -96 |
| C=C.CN(O)PO | 285 | 68 |
| C/N=[PH+]/[O-].CCO | 311 | -71 |

* * *

CNC(N)C(C)(C)NP

| product | barrier (kJ/mol) | reaction energy (kJ/mol) |
|---|---|---|
| CN(P)C(N)C(C)(C)N | 222 | 0 |
| C/N=C/C(C)(C)NP.N | 247 | 46 |
| C/N=C\C(C)(C)NP.N | 264 | 71 |
| C=C(C)C(N)NC.NP | 303 | 84 |
| C.CNC(N)/C(C)=N/P | 385 | 60 |

* * *

C[C@H](N)[C@@](C)(F)C=N

| product | barrier (kJ/mol) | reaction energy (kJ/mol) |
|---|---|---|
| C/C(F)=C\N.CC=N | 194 | 104 |

* * *

C/C(=N/C=S)NCCCl

| product | barrier (kJ/mol) | reaction energy (kJ/mol) |
|---|---|---|
| CC1=[NH+]CCSC=N1.[Cl-] | 123 | -9 |
| CC1=NC(S)N1CCCl | 223 | 79 |
| C=CCl.CC(=N)NC=S | 256 | 79 |
| C=C(NC=S)NCCCl | 262 | 12 |
| CC(=N)/N=C\SCCCl | 274 | 14 |

* * *

CCOC(C)(O)/C(C)=N/C

| product | barrier (kJ/mol) | reaction energy (kJ/mol) |
|---|---|---|
| C/N=C(\C)C(C)=O.CCO | 221 | 53 |
| C.CCOC(=O)/C(C)=N/C | 367 | 9 |